Calculated relative energies of isomers, kcal/mol (gas phase, electronic energies; best shapes found; machine-learned potential, ±0.6 kcal/mol)

| isomer | energy |
|---|---|
| CC1=C(C)SC(CCl)C1 | 0.0 |
| CC(C)=C1CCC(Cl)S1 | 0.9 |
| CC1=C(C)SC(Cl)CC1 | 1.0 |
| CC(=S)C(C)C/C=C/Cl | 20.2 |
| C=C(Cl)SC(C)C(=C)C | 25.2 |

| isomer | energy |
|---|---|
| COCC(C=O)C/C=C/C(=O)OC | 0.0 |
| C=C[C@@H]1OC[C@H](COC)COC1=O | 13.8 |
| C=CC(O/C=C/COC)C(=O)OC | 23.6 |

| isomer | energy |
|---|---|
| C=CC=C=C(C)C(C=O)C(C)=O | 0.0 |
| C=CC(C#CC)O/C=C/C(C)=O | 16.6 |
| C=CC1(O/C=C/C(C)=O)C=C1C | 26.5 |

| isomer | energy |
|---|---|
| CC1(C)[C@@H]2SC[C@H]1[Si@@H]2F | 0.0 |
| CC1(C)[C@@H](F)[Si@@H]2SC[C@@H]21 | 39.9 |
| C=CC(C)(C)C(F)[SiH]=S | 41.5 |
| CC1(C)[C@@H](F)[SiH2][C@@H]1C=S | 62.8 |
| CC(C)=CCS/[SiH]=C/F | 71.3 |